Calculated reaction path (gas phase, no zero-point energy; ±1.8 kJ/mol)

CC1(F)NC1=S → CC1(F)SC1=N ([1,3] shift of a group)

10
reactant, positions in Å
C -1.04 -0.33 -0.64
C 0.41 -0.14 -0.32
F 1.19 -0.40 -1.40
N 0.89 0.96 0.48
C 0.95 -0.28 1.04
S 1.25 -1.11 2.38
H -1.22 -1.37 -0.91
H -1.65 -0.07 0.22
H -1.31 0.30 -1.49
H 0.41 1.78 0.81

10
transition state, 102 kJ/mol above the reactant
C -1.10 -0.58 -0.65
C 0.32 -0.29 -0.41
F 1.09 -0.43 -1.44
N 1.03 1.38 0.52
C 0.90 0.12 0.86
S 0.95 -0.87 2.17
H -1.19 -1.65 -0.85
H -1.68 -0.33 0.23
H -1.44 -0.04 -1.53
H 1.01 2.04 1.29

10
product, -42 kJ/mol relative to the reactant
C -1.12 -0.73 -0.56
C 0.31 -0.49 -0.21
F 1.15 -0.88 -1.21
N 0.93 1.87 0.58
C 0.77 0.62 0.60
S 0.92 -0.88 1.49
H -1.27 -1.79 -0.76
H -1.76 -0.42 0.26
H -1.37 -0.16 -1.46
H 1.32 2.21 1.46

Bond lengths, start to saddle to product (Å; atoms in order): C2–N4 1.44, 2.03, 2.56; C2–S6 2.99, 2.73, 1.86